Calculated reactions, lowest barriers found (gas phase, no zero-point energy; relative to separate molecules; products apart, ions in contact; closed-shell steps only; from a machine-learned potential)

product, reaction energy, barrier (kJ/mol)

**CCOONC.CSC1(C)CC1**
CC[O-].CNOCC/C(C)=[S+]\C	32 ± 9	254 ± 9

* * *

**C=CNC(C=C)N(C)C**
CN(C)/C=C/CCC=N	-42 ± 3	145 ± 3  ([3,3] sigmatropic shift)
CN(C)/C=C\CCC=N	-26 ± 3	170 ± 3  ([3,3] sigmatropic shift)
C=C/C=N/C=C.CNC	52 ± 3	196 ± 3  (loss of dimethylamine)
C=CC(/N=C/C)N(C)C	-15 ± 3	273 ± 3  ([1,3] hydrogen shift)
C[C@@H]1CC=N[C@@H]1N(C)C	-98 ± 3	320 ± 3
C=C.C=C/N=C/N(C)C	35 ± 3	326 ± 3  (loss of ethylene)

* * *

**CC12O[S+]1[C-]2CF.CCP(S)ON**
CCP(S)ON[C@@]1(CF)SO[C@@H]1C	-83 ± 4	228 ± 4

* * *

**NCC1=CC1CC(=O)CO**
NC[C@@H]1[C@H]2C/C(=C/O)O[C@@H]12	-86 ± 3	160 ± 3
C=C(CO)OC1(CN)C=C1	81 ± 3	185 ± 3  ([3,3] sigmatropic shift)
NC[C@@]12C[C@@H]1CC(=O)CO2	-140 ± 3	198 ± 3
NC[C@@H]1[C@H]2CC(=O)CO[C@@H]12	-126 ± 3	226 ± 3
NCC1=C[C@@H]1C[C@@]1(O)CO1	91 ± 3	238 ± 3
NC[C@@]12C[C@@H]1C=C(CO)O2	-91 ± 3	275 ± 3
C=O.CC1C=C1CN.[C-]#[O+]	110 ± 3	330 ± 3

* * *

**COC1=C(O)C1**
C=C([C]O)OC	-7 ± 1	140 ± 1  (ring opening)
COC(C)=C=O	-154 ± 1	249 ± 1
C=C(C=O)OC	-209 ± 1	260 ± 1
COC1=CC1=O.[H][H]	27 ± 1	277 ± 1  (loss of hydrogen)

* * *

**C=CC(N/C=C/B(O)O)[N+](=O)[O-]**
C=C/C=N/C=C/B(O)O.O=NO	68 ± 4	124 ± 4
O=NOC/C=C/N/C=C/B(O)O	3 ± 4	137 ± 4  ([2,3] sigmatropic shift)
C=C[C]N/C=C/B(O)O.O=NO	217 ± 4	165 ± 4
C=CC(N/C=C/B(O)O)ON=O	13 ± 4	166 ± 4  ([1,2] shift of a group)
C=C[C@@H]1N[C@@H]2ON1O[C@H]2B(O)O	42 ± 4	178 ± 4

* * *

**C#CC(C=C)N/C=C/B(O)O**
C=C=CC=C.N=C=CB(O)O	63 ± 3	267 ± 3
C#C[C@@H]1CC[C@H](B(O)O)C=N1	-69 ± 3	276 ± 3
OB(O)/C=C/NC1=CCC=C1	-176 ± 3	279 ± 3
C=C[C@@H]1C=C[C@H](B(O)O)C=N1	-136 ± 3	393 ± 3

* * *

**C=CCN/C=C\c1ccncc1**
C=CC.N=C=Cc1ccncc1	87 ± 4	253 ± 4  (loss of propene)
C=C/C=[NH+]/CC=C1C=C[N-]C=C1	166 ± 9	321 ± 9  ([1,3] hydrogen shift)
C=CC/N=C/[C@H]1[C@@H]2C=CN=C[C@@H]21	139 ± 4	336 ± 9

* * *

**C=CC(N/C=C/C#CC)C(C)=O**
C=C[C@@H]1N=C[C@H](C#CC)[C@]1(C)O	-18 ± 4	224 ± 4
C=CC(/[NH+]=C\CC#CC)C(=C)[O-]	225 ± 4	235 ± 4  ([1,6] hydrogen shift)
CC#C[C@@H]1C=N[C@H](C(C)=O)CC1	-79 ± 4	268 ± 4
CC#C[C@@H]1C=N[C@H](C(C)=O)[C@@H]1C	-77 ± 4	303 ± 4

* * *

**C=CCN/C=C/B(O)O**
C=CCC(C=N)B(O)O	-4 ± 3	170 ± 3  ([3,3] sigmatropic shift)
C=CC/N=C/CB(O)O	-16 ± 3	258 ± 3  ([1,3] hydrogen shift)
OB(O)C1C=NCCC1	-57 ± 3	271 ± 3
C=C=C.N=CCB(O)O	112 ± 3	300 ± 3
OB(O)CC1C=CCN1	-56 ± 3	337 ± 3
CC1CNC=C1B(O)O	-74 ± 3	380 ± 3

* * *

**C=CC(N/C=C\C(N)=O)[Si](C)(C)C**
C[Si](C)(C)/C=C/CC(C=N)C(N)=O	-3 ± 4	161 ± 4  ([3,3] sigmatropic shift)
C=CC(N/C=C\C(=N)O)[Si](C)(C)C	59 ± 4	187 ± 4  ([1,3] hydrogen shift)
C=CC(/N=C/CC(N)=O)[Si](C)(C)C	21 ± 4	276 ± 4

* * *

**CC1(N)N=C(C#CO)[SiH2]CN1**
CC(=N)NC[SiH2]C(=N)C#CO	4 ± 3	210 ± 3
CC(=N)/N=C(/C#CO)[SiH2]CN	30 ± 3	245 ± 3
C.NC1=NC[SiH2]C(C#CO)=N1	24 ± 3	378 ± 9  (loss of methane)
C.N=C1N=C(C#CO)[SiH2]CN1	58 ± 3	432 ± 3  (loss of methane)